Computed reactions, easiest found (electronic energies, gas phase; products apart; closed-shell steps only; from a machine-learned potential)

C=C(CC)C(=C)NCO
* C=C(CC)C(C)=N.C=O, energy change 52 ± 3 kJ/mol   activation energy 145 ± 3 kJ/mol
* C=C(N)C(=C)CC.C=O, energy change 70 ± 3 kJ/mol   activation energy 199 ± 3 kJ/mol
* C=NC(=C)C(=C)CC.O, energy change 56 ± 3 kJ/mol   activation energy 257 ± 3 kJ/mol
* C=C1N[C@H](O)[C@@]1(C)CC, energy change -9 ± 3 kJ/mol   activation energy 271 ± 9 kJ/mol
* C=C1NCOCC1CC, energy change -26 ± 3 kJ/mol   activation energy 296 ± 3 kJ/mol
* CC/C(C)=C1/COCN1, energy change -19 ± 3 kJ/mol   activation energy 346 ± 3 kJ/mol
CC1(C)[C@H](N)CC[C@]1(C)O
* C=C1CCC(N)C1(C)C.O, energy change 75 ± 3 kJ/mol   activation energy 296 ± 3 kJ/mol
* CC(=O)CCC(N)C(C)C, energy change 25 ± 3 kJ/mol   activation energy 364 ± 3 kJ/mol
* C=C(C)C(C)(O)CC[CH-][NH3+], energy change 359 ± 3 kJ/mol   activation energy 365 ± 3 kJ/mol
* C.CC1(C)C(O)=CCC1N, energy change 84 ± 3 kJ/mol   activation energy 390 ± 9 kJ/mol
* C[C@H]1[C@@H](O)C[C@@H](N)C1(C)C, energy change 34 ± 3 kJ/mol   activation energy 393 ± 3 kJ/mol
* CC(C)C(C)(O)CCC=N, energy change 70 ± 3 kJ/mol   activation energy 417 ± 3 kJ/mol
* CCC(C)(O)C(C)(C)C=N, energy change 69 ± 3 kJ/mol   activation energy 426 ± 3 kJ/mol
* C=C(O)C(C)(C)C(N)CC, energy change 60 ± 3 kJ/mol   activation energy 467 ± 3 kJ/mol
O/C(=C/P)COCCCl
* C=C(O)C=P.OCCCl, energy change 50 ± 3 kJ/mol   activation energy 240 ± 3 kJ/mol
* O=C(CP)COCCCl, energy change -24 ± 3 kJ/mol   activation energy 251 ± 3 kJ/mol
* C=COC/C(O)=C\P.Cl, energy change 62 ± 3 kJ/mol   activation energy 264 ± 3 kJ/mol
* OC(C=P)COCCCl, energy change 26 ± 3 kJ/mol   activation energy 291 ± 3 kJ/mol
* O[C@]1(CP)COC[C@H]1Cl, energy change -55 ± 3 kJ/mol   activation energy 336 ± 3 kJ/mol